Calculated reactions, lowest barriers found (electronic energies, gas phase; reactants and products apart; closed-shell steps only; machine-learned potential)

C=CCON(C=O)C(=C)C
* C=CC=O.CC(C)=NC=O, barrier 39.0 ± 0.7 kcal/mol, ΔE = -30.0 ± 0.7 kcal/mol
* C=C(C)/N=C\O.C=CC=O, barrier 54.0 ± 0.7 kcal/mol, ΔE = -22.5 ± 0.7 kcal/mol
* CC1CCC=CON1C=O, barrier 54.5 ± 0.7 kcal/mol, ΔE = -20.5 ± 0.7 kcal/mol
* C#CC.C=CCO/N=C/O, barrier 66.6 ± 0.7 kcal/mol, ΔE = 40.5 ± 0.7 kcal/mol
* C=C(C)N1COCC=CO1, barrier 70.4 ± 0.7 kcal/mol, ΔE = 11.5 ± 0.7 kcal/mol


C#C/C=C(/O)OCOC
* C#CC=C=O.COCO, barrier 43.6 ± 0.4 kcal/mol, ΔE = 14.2 ± 0.4 kcal/mol
* COCC=C=CC(=O)O, barrier 51.5 ± 0.4 kcal/mol, ΔE = -29.2 ± 0.4 kcal/mol


C/C(CS)=C(\Br)CN=C=O
* C[C@@]1(CS)C(=O)N=C[C@H]1Br, barrier 60.3 ± 0.7 kcal/mol, ΔE = -8.9 ± 0.7 kcal/mol


CCC(=O)SN.NC1=NCNO1
* CCC(=O)SN.N=C1NCNO1, barrier 13.2 ± 0.8 kcal/mol, ΔE = 3.8 ± 0.8 kcal/mol


C=NO/C(O)=C/C
* C#N.CCC(=O)O, barrier 15.2 ± 0.5 kcal/mol, ΔE = -54.6 ± 0.5 kcal/mol


CNO[C@@H](S)[C@H](C)CO
* CC(C=S)CO.CNO, barrier 43.3 ± 0.6 kcal/mol, ΔE = 18.0 ± 0.6 kcal/mol
* C=N.C[C@H](CO)[C@@H](O)S, barrier 60.5 ± 0.6 kcal/mol, ΔE = -15.6 ± 0.6 kcal/mol
* C=C(C)C(S)ONC.O, barrier 76.9 ± 0.6 kcal/mol, ΔE = 12.5 ± 0.6 kcal/mol


C#CONC(=N)CC(=C)NC
* C=C(Cc1[nH]c([O-])c[nH+]1)NC, barrier 21.6 ± 0.8 kcal/mol, ΔE = -89.9 ± 0.8 kcal/mol
* C#CONC#N.C=C(C)NC, barrier 106.8 ± 0.8 kcal/mol, ΔE = 27.2 ± 0.8 kcal/mol


C/N=C(\Cl)P(CN)C(C)F
* C=N.CN/C(Cl)=P/C(C)F, barrier 40.0 ± 0.7 kcal/mol, ΔE = 29.4 ± 0.7 kcal/mol
* C/N=C(/CN)P(Cl)C(C)F, barrier 46.8 ± 0.7 kcal/mol, ΔE = -10.1 ± 0.7 kcal/mol
* C=CF.CN/C(Cl)=P/CN, barrier 57.1 ± 0.7 kcal/mol, ΔE = 34.0 ± 0.7 kcal/mol
* C=CP(CN)/C(Cl)=N/C.F, barrier 57.2 ± 0.7 kcal/mol, ΔE = 12.4 ± 0.7 kcal/mol
* C=P(N)(/C(Cl)=N/C)C(C)F, barrier 79.7 ± 0.8 kcal/mol, ΔE = 11.1 ± 0.7 kcal/mol
* C/N=C/P(CN)C(F)CCl, barrier 84.7 ± 0.7 kcal/mol, ΔE = 9.7 ± 0.7 kcal/mol


COC1=CCSC(C)=C1Br
* C=C/C(OC)=C(/Br)C(C)=S, barrier 30.2 ± 0.7 kcal/mol, ΔE = 21.6 ± 0.7 kcal/mol
* COC1=C[CH-][S+]=C(C)C1Br, barrier 50.1 ± 0.7 kcal/mol, ΔE = 28.9 ± 0.7 kcal/mol
* COC1=C(Br)C(C)SC=C1, barrier 52.5 ± 0.7 kcal/mol, ΔE = 1.4 ± 0.7 kcal/mol


CCCC(=S)C1=CC1
* CCCC(S)=C1C=C1, barrier 51.2 ± 0.6 kcal/mol, ΔE = 9.7 ± 0.6 kcal/mol
* C=CC.S=CC1=CC1, barrier 70.0 ± 2.1 kcal/mol, ΔE = 28.3 ± 0.6 kcal/mol
* CCC1C(=S)C12CC2, barrier 73.0 ± 2.1 kcal/mol, ΔE = -1.2 ± 0.6 kcal/mol


C=C1NCC(O)C1=C=C=O
* C=C(C#CC=O)NCC=O, barrier 47.4 ± 0.8 kcal/mol, ΔE = 15.3 ± 0.7 kcal/mol
* [O-]C#CC1=C2COC1C[NH2+]2, barrier 75.0 ± 0.7 kcal/mol, ΔE = 64.4 ± 0.7 kcal/mol
* C=C(C=C=C=O)NCC=O, barrier 77.6 ± 2.1 kcal/mol, ΔE = 8.1 ± 0.7 kcal/mol
* C=C1N2C[C@@H](O)[C@@]12C=C=O, barrier 90.6 ± 0.7 kcal/mol, ΔE = 31.8 ± 0.7 kcal/mol
* C=C(NC)C(=C=C=O)C=O, barrier 92.7 ± 0.7 kcal/mol, ΔE = 8.4 ± 0.7 kcal/mol


N=C=C1COC1.O=CSC#CBr
* N=C(C1=COC1)C(O)SC#CBr, barrier 34.5 ± 0.8 kcal/mol, ΔE = -27.5 ± 0.8 kcal/mol
* N=C(OCSC#CBr)C1=COC1, barrier 39.6 ± 0.8 kcal/mol, ΔE = -24.6 ± 0.8 kcal/mol